Easiest reactions found, calculated (gas phase, electronic energies; reactants and products apart; from a machine-learned potential, ±0.019 eV)

Reactions of CC(=O)CC1CO1.CC(=O)O
* CC(=O)O[C@](C)(O)C[C@@H]1CO1, reaction energy -0.46 eV   barrier 0.35 eV  (addition)
* CC(=O)O[C@](C)(O)C[C@H]1CO1, reaction energy -0.44 eV   barrier 0.40 eV  (addition)
* C=C(O)O[C@](C)(O)C[C@@H]1CO1, reaction energy 0.72 eV   barrier 1.61 eV  (addition)
* C=C(O)O[C@](C)(O)C[C@H]1CO1, reaction energy 0.69 eV   barrier 1.66 eV  (addition)
* C/C(=C/C1CO1)OC(C)(O)O, reaction energy 0.59 eV   barrier 1.69 eV  (addition)
* C=C(CC1CO1)OC(C)(O)O, reaction energy 0.70 eV   barrier 1.82 eV  (addition)
* COC(CC(C)=O)OC(C)=O, reaction energy -0.96 eV   barrier 2.82 eV
* C.CC(=O)OC(=O)CC1CO1, reaction energy 0.05 eV   barrier 2.91 eV
* C[C@](O)(CC(=O)O)C[C@H]1CO1, reaction energy -0.58 eV   barrier 3.25 eV  (addition)

Reactions of C=CC1(F)CN1.O=N/C(Cl)=C\O
* O[C@H]1C(Cl)=NOC[C@H]1[C@]1(F)CN1, reaction energy -1.73 eV   barrier 0.69 eV  ([4+2] cycloaddition)
* O[C@H]1C[C@H]([C@@]2(F)CN2)ON=C1Cl, reaction energy -1.89 eV   barrier 0.72 eV  ([4+2] cycloaddition)
* C=C([C@H](O)/C(Cl)=N\O)[C@@]1(F)CN1, reaction energy -1.30 eV   barrier 1.47 eV  (addition)
* C[C@H](O/C=C(/Cl)N=O)[C@]1(F)CN1, reaction energy -0.58 eV   barrier 2.09 eV  (addition)
* O=N/C(Cl)=C\OCCC1(F)CN1, reaction energy -0.52 eV   barrier 2.19 eV  (addition)